Computed activation energies (electronic energies, gas phase; relative to separate molecules; closed-shell steps only)

**C[C@@H]1C[C@H](CN)/C(=C/S)[C@H]1O**

| product | barrier (eV) | kind |
|---|---|---|
| C[C@H]1C=C(C=S)[C@@H](CN)C1.O | 1.37 ± 0.03 | loss of water |
| C[C@@H]1C[C@H](CN)[C@H](C=S)[C@H]1O | 2.20 ± 0.03 |  |
| C[C@@H]1C[C@H](CN)[C@@]2(CS)O[C@@H]12 | 3.16 ± 0.03 |  |
| CCCC(CN)/C(C=O)=C/S | 3.78 ± 0.03 |  |

---

**COC(=C=C=S)C(C)N**

| product | barrier (eV) | kind |
|---|---|---|
| CO[C@@]1(C=C=S)N[C@H]1C | 2.35 ± 0.09 |  |
| C=O.CC(N)C#CC=S | 2.64 ± 0.03 | loss of formaldehyde |
| CSC#CC(=O)C(C)N | 2.68 ± 0.03 | [1,5] shift of a group |
| CC=N.COC#CC=S | 2.90 ± 0.03 |  |
| COC1=CC(=S)NC1C | 3.29 ± 0.03 |  |

---

**COCNC(=O)NF**

| product | barrier (eV) | kind |
|---|---|---|
| COCN/C(O)=N\F | 1.98 ± 0.02 | [1,3] hydrogen shift |
| COC[NH2+]/C([O-])=N/F | 2.16 ± 0.02 | [1,3] hydrogen shift |
| COCN=C=O.NF | 2.24 ± 0.02 |  |
| C=NC(=O)NF.CO | 2.39 ± 0.02 | loss of methanol |

---

**ClC1(Br)CCBN1**

| product | barrier (eV) | kind |
|---|---|---|
| ClC1=[NH+][BH-](Br)CC1 | 0.98 ± 0.02 |  |
| Cl[BH-]1CCC(Br)=[NH+]1 | 1.17 ± 0.02 |  |
| Cl[C@@H]1CBN[C@@H]1Br | 2.97 ± 0.02 |  |

---

**CC(C)(CO)C(O)C#CN**

| product | barrier (eV) | kind |
|---|---|---|
| CC(C)(C=C=C(N)O)CO | 2.75 ± 0.03 | [1,3] shift of a group |
| CC1(C)[C@@H](O)C=C(N)[C@@H]1O | 2.96 ± 0.09 |  |
| C#CN.CC(C)(C=O)CO | 3.07 ± 0.03 |  |
| CC1(C)COC(N)=CC1O | 3.29 ± 0.03 |  |

---

**CONC(=O)NCO**

| product | barrier (eV) | kind |
|---|---|---|
| C=O.CONC(=N)O | 1.46 ± 0.02 | loss of formaldehyde |
| C=O.N=C(O)NCO | 2.24 ± 0.02 | loss of formaldehyde |
| CON/C(O)=N\CO | 2.29 ± 0.02 | [1,3] hydrogen shift |
| C=O.CONC(N)=O | 2.62 ± 0.02 | loss of formaldehyde |
| C=N.CONC(=O)O | 3.09 ± 0.02 |  |

---

**BSCN1CO1.CP1ONC1O**

| product | barrier (eV) | kind |
|---|---|---|
| BSCN=C.CP1(=O)ONC1O | 0.32 ± 0.04 |  |

---

**OCCC1=C(S)CN1**

| product | barrier (eV) | kind |
|---|---|---|
| C=C(S)C(=N)CCO | 1.32 ± 0.02 | ring opening |
| C=C1NCC1S.C=O | 1.63 ± 0.02 | loss of formaldehyde |
| OCC[C@@]12NC[C@@H]1S2 | 1.65 ± 0.02 |  |
| C=CC1=C(S)CN1.O | 2.95 ± 0.02 | loss of water |

---

**COC(C)=C=C(O)CCl**

| product | barrier (eV) | kind |
|---|---|---|
| CO/C(C)=C\C(=O)CCl | 2.04 ± 0.03 | [1,3] hydrogen shift |
| C=O.CC#CC(O)CCl | 2.34 ± 0.03 | loss of formaldehyde |
| CC(=O)/C(C)=C(/O)CCl | 2.74 ± 0.03 | [1,3] shift of a group |
| C=C(C#CCCl)OC.O | 2.89 ± 0.03 | loss of water |
| CCl.COC(C)=C=C=O | 4.25 ± 0.03 | loss of chloromethane |

---

**C[C@@H]1CO[C@@](O)(S)[C@H](C)C1**

| product | barrier (eV) | kind |
|---|---|---|
| C[C@@H]1COC(=O)[C@H](C)C1.S | 1.56 ± 0.03 | loss of hydrogen sulfide |
| C[C@H](CO)C[C@@H](C)C(O)=S | 1.59 ± 0.03 |  |
| C[C@@H]1COC(=S)[C@H](C)C1.O | 1.97 ± 0.03 | loss of water |
| C/C(CC(C)CO)=C(/O)S | 3.50 ± 0.03 |  |
| CCCC(C)COC(=O)S | 3.81 ± 0.03 |  |

---

**C=C(N)OC.CC[C@@H]1O[C@@H]1N**

| product | barrier (eV) | kind |
|---|---|---|
| CC[C@@H]1C[C@](N)(OC)O[C@@H]1N | 2.04 ± 0.03 |  |

---

**BOC(C)(C)/C(F)=C\O**

| product | barrier (eV) | kind |
|---|---|---|
| BO.CC(C)=C(F)C=O | 1.59 ± 0.03 |  |
| BOC(O)C(F)=C(C)C | 2.47 ± 0.03 | [1,3] shift of a group |
| CC(C)(/C=C\O)OBF | 2.66 ± 0.03 |  |
| C=C(F)C(C)(C)OBO | 2.69 ± 0.03 |  |
| BO/C(C)=C(\F)C=O.C | 3.10 ± 0.03 | loss of methane |